Calculated reactions, lowest barriers found (gas phase, no zero-point energy; products apart; closed-shell steps only)

reaction, barrier, reaction energy (kcal/mol)
C=C(O)C(=O)/C(CC)=N\C>>CCC1=NCC(C)(O)C1=O,63.8 ± 2.1,-19.1 ± 0.7
C=C(O)C(=O)/C(CC)=N\C>>CC/C(=N/C)C(=O)C(C)=O,70.8 ± 0.7,-1.2 ± 0.7
C=C(O)C(=O)/C(CC)=N\C>>C#CC(=O)/C(CC)=N\C.O,86.0 ± 0.7,39.5 ± 0.7
CCC(F)(F)CCl>>C/C=C(\F)CCl.F,66.7 ± 0.5,22.0 ± 0.5
CCC(F)(F)CCl>>C/C=C(/F)CCl.F,67.1 ± 0.5,23.5 ± 0.5
CCC(F)(F)CCl>>CC/C(F)=C\Cl.F,67.5 ± 0.5,23.9 ± 0.5
CCC(F)(F)CCl>>CC/C(F)=C/Cl.F,69.3 ± 0.5,23.5 ± 0.5
CCC(F)(F)CCl>>F.FC1(CCl)CC1,88.9 ± 0.5,31.4 ± 0.5
CCC(F)(F)CCl>>CC1CC1(F)F.Cl,90.1 ± 0.5,33.5 ± 0.5
CCC(F)(F)CCl>>Cl.FC1(F)CCC1,92.6 ± 0.5,21.8 ± 0.5
CCC(F)(F)CCl>>C=C(F)CCl.CF,114.9 ± 0.6,38.1 ± 0.5
CC/C(=C(\C)N)N(C)Cl>>CC/C(=N\C)C(C)=N.Cl,1.6 ± 0.6,-16.5 ± 0.6
CC/C(=C(\C)N)N(C)Cl>>CC/C(=N/C)C(C)=N.Cl,9.7 ± 0.7,-12.1 ± 0.6
CC/C(=C(\C)N)N(C)Cl>>C.C=C(N)C(=C)N(C)Cl,78.7 ± 2.1,20.0 ± 0.6
CC(Cl)NSC(C)C>>C/C=N/SC(C)C.Cl,31.4 ± 0.6,14.4 ± 0.6
CC(Cl)NSC(C)C>>CC(C)=S.CC(N)Cl,64.6 ± 0.6,8.5 ± 0.6
C[C@H](O)CO[C@H](C)O>>CC(O)CO.CC=O,47.6 ± 0.3,14.2 ± 0.3
C[C@H](O)CO[C@H](C)O>>C.CC(O)COC=O,86.4 ± 0.3,0.4 ± 0.3
C[C@H](O)CO[C@H](C)O>>C.CC(O)OCC=O,98.7 ± 0.3,14.7 ± 0.3
C[C@H](S)[C@](C)(O)[SiH2]N>>C[C@H](S)[C@]1(C)O[Si@H]1N.[H][H],56.7 ± 0.6,14.8 ± 0.6
C[C@H](S)[C@](C)(O)[SiH2]N>>C/C(S)=C(\C)[SiH2]N.O,64.9 ± 0.6,9.6 ± 0.6
C[C@H](S)[C@](C)(O)[SiH2]N>>C/C(=[SiH]\N)C(C)S.O,72.5 ± 0.6,30.9 ± 0.6
C[C@H](S)[C@](C)(O)[SiH2]N>>CC(O)[SiH2]N.CC=S,73.1 ± 0.6,25.6 ± 0.6
C[C@H](S)[C@](C)(O)[SiH2]N>>C.CC(S)C(=O)[SiH2]N,87.3 ± 0.6,10.3 ± 0.6
O=C1N=C(O)CCP1>>O=C1CCPC(=O)N1,30.4 ± 0.6,-15.0 ± 0.6
O=C1N=C(O)CCP1>>OC1=NC(O)=PCC1,49.1 ± 0.6,6.4 ± 0.6
O=C1N=C(O)CCP1>>C=C(O)N=C=O.C=P,56.1 ± 0.6,43.7 ± 0.6
O=C1N=C(O)CCP1>>O=C=NC(=O)CCP,61.0 ± 0.6,2.1 ± 0.6
O=C1N=C(O)CCP1>>OC1CCP2OC2=N1,62.4 ± 0.6,42.0 ± 0.6
O=C1N=C(O)CCP1>>OC1=CCPC(O)=N1,79.5 ± 0.6,12.9 ± 0.6
OO[C@H]1C[C@H](O)C[C@H]1O>>O.O=CCC(O)CC=O,34.8 ± 0.4,-48.7 ± 0.4
OO[C@H]1C[C@H](O)C[C@H]1O>>O.OO[C@H]1C=CC[C@H]1O,66.8 ± 0.4,12.7 ± 0.4
OO[C@H]1C[C@H](O)C[C@H]1O>>O.OO[C@H]1CC=C[C@H]1O,67.5 ± 0.4,14.6 ± 0.4
OO[C@H]1C[C@H](O)C[C@H]1O>>C[C@@H](O)[C@H](CC=O)OO,86.2 ± 0.4,7.2 ± 0.4
OO[C@H]1C[C@H](O)C[C@H]1O>>C[C@H](OO)[C@H](O)CC=O,86.8 ± 0.4,4.1 ± 0.4